Substituent effects on [R]C=CC#N, calculated (electronic energies, gas phase; closed-shell steps only; lowest routes found; ±1.8 kJ/mol)

R = ethynyl: C#C/C=C\C#N → C#CC=C=C=N

barrier relative to R = H, reaction energy (kJ/mol)
fluoro: -15, 156
chloro: -15, 157
methylthio: -10, 157
phenoxy: -10, 155
methoxymethyl: -7, 166
difluoromethyl: -6, 160
methoxy: -6, 145
ethynyl: -4, 166
hydroxy: -2, 162
H: 0, 166
cyclobutyl: 0, 167
ethyl: 1, 168
methyl: 2, 169
cyclopropyl: 7, 167
(R = H: 458 kJ/mol)